Computed reactions, easiest found (electronic energies, gas phase; relative to separate molecules; products apart, ions in contact; from a machine-learned potential)

Reactant: C/C=C/C(C)(O)S
Product: C/C=C/C(C)=S.O
Barrier: 40.4 ± 0.5 kcal/mol
Reaction energy: 6.7 ± 0.5 kcal/mol

Reactant: C/C=C/C(C)(O)S
Product: C/C=C/C(C)=O.S
Barrier: 40.6 ± 0.5 kcal/mol
Reaction energy: 5.8 ± 0.5 kcal/mol

Reactant: C/C=C/C(C)(O)S
Product: C=C(O)/C=C/C.S
Barrier: 57.2 ± 0.5 kcal/mol
Reaction energy: 16.3 ± 0.5 kcal/mol

Reactant: C=NC=C=NS.O=C=C1SC1F
Product: O=C1/C(=N\S)C=NC[C@@]12S[C@@H]2F
Barrier: 19.0 ± 0.8 kcal/mol
Reaction energy: -78.8 ± 0.9 kcal/mol

Reactant: NC(Cl)/C([S-])=C1/C2=C[NH+]21
Product: NC(Cl)C1=C(C2=CN2)S1
Barrier: 11.6 ± 0.8 kcal/mol
Reaction energy: -9.7 ± 0.6 kcal/mol

Reactant: C=CC#CPN1OS1.NN=C=C(N)O
Product: C=CC#C/P=N/O[S-].N/C(O)=C/N=[NH2+]
Barrier: -1.3 ± 1.0 kcal/mol
Reaction energy: -52.0 ± 1.0 kcal/mol

Reactant: C#CC(O)O.C/C=C(/S)CBr
Product: C=C(C(O)O)C(C)/C(S)=C/Br
Barrier: 30.9 ± 0.8 kcal/mol
Reaction energy: -40.5 ± 0.8 kcal/mol

Reactant: C#CC(O)O.C/C=C(/S)CBr
Product: C=CC(S)(CBr)C(=C)C(O)O
Barrier: 33.9 ± 0.8 kcal/mol
Reaction energy: -34.7 ± 0.8 kcal/mol

Reactant: C1CCC2=C(C1)CO2
Product: C=C1CCCCC1=O
Barrier: 25.7 ± 0.3 kcal/mol
Reaction energy: -31.0 ± 0.3 kcal/mol

Reactant: C1CCC2=C(C1)CO2
Product: OCC1=C=CCCC1
Barrier: 89.7 ± 0.3 kcal/mol
Reaction energy: 23.8 ± 0.3 kcal/mol